Isomers, calculated energies in kcal/mol (electronic energies, gas phase; best shapes found)

| isomer | energy |
|---|---|
| N=C1CSC(O)C=C1O | 0.0 |
| O/N=C1/C=CC(O)SC1 | 33.1 ± 0.6 |
| C#CC(CSC=O)NO | 68.4 ± 0.6 |
| O=CC=C=C(CS)NO | 69.3 ± 0.6 |
| ONC1=C=CC(O)SC1 | 81.4 ± 0.6 |

| isomer | energy |
|---|---|
| C[C@@](C=O)(CF)[C@H](N)O | 0.0 |
| N[C@H](O)[C@H](CF)CC=O | 0.8 ± 0.6 |
| N[C@H](O)[C@]1(CF)C[C@H]1O | 17.7 ± 0.6 |

| isomer | energy |
|---|---|
| N[C@]1(S)C[C@@H]2C[C@H]1CN2 | 0.0 |
| N=C(S)CC1CCCN1 | 4.1 ± 0.6 |
| NC[C@@H]1CC=C[C@]1(N)S | 5.5 ± 0.6 |
| [NH3+][C@]1([S-])C[C@@H]2C[C@H]1CN2 | 21.3 ± 0.6 |

| isomer | energy |
|---|---|
| CC(=N)C(C)(O)OO | 0.0 |
| C=C(N)C(C)(O)OO | 9.5 ± 0.6 |
| C[C@]1(OO)O[C@]1(C)N | 17.3 ± 0.6 |

| isomer | energy |
|---|---|
| CC1=CCC(C=N)N1 | 0.0 |
| C/C=C1\CC(C=N)N1 | 21.0 ± 0.6 |
| CC#CCC(N)C=N | 25.9 ± 0.6 |
| C=C=C(C)N/C=C\N | 31.7 ± 0.6 |

| isomer | energy |
|---|---|
| C#CC(C)OC(=O)CC | 0.0 |
| CC=C=COC(=O)CC | 0.9 ± 0.4 |
| C#CC(C)O/C(O)=C\C | 27.9 ± 0.4 |
| CCC1(O)C=C=C(C)O1 | 39.9 ± 0.4 |

| isomer | energy |
|---|---|
| CN1CCC(C)(CCl)C1(C)C | 0.0 |
| CN1CCC(C)(C)C1(C)CCl | 2.2 ± 0.8 |
| C=NC(C)(C)C(C)(CC)CCl | 14.6 ± 0.8 |

| isomer | energy |
|---|---|
| C=C(C)NC[SiH2]Br | 0.0 |
| C[SiH2]N/C(C)=C\Br | 2.7 ± 0.5 |
| C/C(=C/Br)NC[SiH3] | 37.3 ± 0.5 |
| C/C(CBr)=[NH+]\C[SiH2-] | 74.9 ± 0.5 |

| isomer | energy |
|---|---|
| CCC1C=C(C)SC1 | 0.0 |
| C=C1CC(CC)CS1 | 1.8 ± 0.6 |
| C/C=C1\CSC(C)C1 | 2.8 ± 0.6 |
| C/C=C1/CSC(C)C1 | 3.2 ± 0.6 |
| C=C(CC)CC(C)=S | 16.2 ± 0.6 |
| CCC1(C)CC(=S)C1 | 19.3 ± 0.6 |

| isomer | energy |
|---|---|
| NCC(Br)P1OCNS1 | 0.0 |
| NCC1OCNSP1Br | 2.3 ± 0.6 |
| C=NSP(Br)C(O)CN | 10.0 ± 0.6 |